Easiest reactions found, calculated (gas phase, no zero-point energy; products apart, ions in contact; closed-shell steps only; machine-learned potential)

reaction, barrier, reaction energy (kcal/mol)
C=C(CC)C(C)(O)CF>>CC[C@@]1(C)O[C@@]1(C)CF,64.7 ± 0.6,6.3 ± 0.6
C=C(CC)C(C)(O)CF>>C=C(CC)C(=C)CF.O,71.0 ± 0.6,12.2 ± 0.6
C=C(CC)C(C)(O)CF>>C=C(CC)/C(C)=C/F.O,72.0 ± 0.6,9.6 ± 0.6
C=C(CC)C(C)(O)CF>>C=C(CC)C(C)=O.CF,87.8 ± 0.6,8.9 ± 0.6
C=C(CC)C(C)(O)CF>>C.C=C(CC)C(=O)CF,88.6 ± 0.7,9.0 ± 0.6
C=C(CC)C(C)(O)CF>>C=CCC.CC(=O)CF,91.7 ± 0.7,12.9 ± 0.6
ONSC(=C=NF)N=S>>ONSC1=NS/C1=N\F,5.0 ± 2.1,-35.8 ± 2.1
ONSC(=C=NF)N=S>>N#C/C(N=S)=[S+]/NO.[F-],10.0 ± 2.2,0.7 ± 2.1
ONSC(=C=NF)N=S>>O=[NH+]SC(/C=N\F)=N/[S-],22.6 ± 2.1,-13.5 ± 2.1
ONSC(=C=NF)N=S>>[O-][NH+]1SN=C(/C=N\F)S1,29.7 ± 2.1,-34.4 ± 2.1